Loss of hydrogen cyanide, calculated (gas phase, no zero-point energy; products apart; closed-shell steps only; machine-learned potential, ±2 kJ/mol)

(barrier, reaction energy; kJ/mol)
- C=NSC(=C)N(N)S → C#N.CC(=S)N(N)S: 126, -84
- CC(O)CSC=N → C#N.CC(O)CS: 280, 51
- C=NC(O)C1=CC1 → C#N.OC=C1CC1: 157, -56
- CCOC(C)(C=N)CC(C)C → C#N.CCOC(C)CC(C)C: 411, 35